Computed reactions, easiest found (gas phase, electronic energies; products apart; closed-shell steps only; ±0.5 kcal/mol)

# CC(N)/C(=C/O)ON

| product | barrier (kcal/mol) | reaction energy (kcal/mol) | kind |
|---|---|---|---|
| C/C=C(/C=O)ON.N | 61.1 | 5.1 | loss of ammonia |
| C/C=C(\C=O)ON.N | 61.8 | 8.3 | loss of ammonia |

# CC(P)(S)C(=O)O

| product | barrier (kcal/mol) | reaction energy (kcal/mol) | kind |
|---|---|---|---|
| CC1(P)SC1(O)O | 34.3 | 21.9 |  |
| CC1(C(=O)O)[PH3]S1 | 38.4 | 26.3 |  |
| CC1(P)SC1=O.O | 49.1 | 30.5 | loss of water |
| CC1(S)PC1(O)O | 51.9 | 27.8 |  |
| CC(=[PH2]S)C(=O)O | 58.1 | 10.6 | [1,2] shift of a group |
| CC(=P)C(=O)O.S | 59.2 | 17.4 | loss of hydrogen sulfide |
| CC1(S)PC1=O.O | 63.5 | 42.7 | loss of water |
| CC(P)=S.O=CO | 90.2 | 22.9 | loss of formic acid |

# CC/C=C(/C#N)N=C=O

| product | barrier (kcal/mol) | reaction energy (kcal/mol) | kind |
|---|---|---|---|
| C/C=C/C(C#N)=N\C=O | 45.9 | 16.8 | [1,5] hydrogen shift |
| N#C/C(=N/C=O)C1CC1 | 75.5 | 25.8 |  |
| CC1C=C(C#N)N=C1O | 83.5 | -1.4 |  |